Easiest reactions found, calculated (gas phase, no zero-point energy; closed-shell steps only)

**CCP1CC(=O)CCN1N**

| product | reaction energy (kJ/mol) | barrier (kJ/mol) |
|---|---|---|
| CCP(C)N1CCC(=O)N1 | -43 ± 3 | 256 ± 3 |
| CCP(N)N1CCC(=O)C1 | -120 ± 3 | 303 ± 3 |
| CCN1NC(=O)CP1CC | -54 ± 3 | 315 ± 3 |

---

**CCCC/C(C=O)=C(\C)CC**

| product | reaction energy (kJ/mol) | barrier (kJ/mol) |
|---|---|---|
| C/C=C(C)\C(=C/O)CCCC | +36 ± 2 | 149 ± 2 |
| CCC/C=C1\[C@H](O)[C@@]1(C)CC | +132 ± 2 | 290 ± 9 |
| C=C(C)/C(=C\OC)CCCC | +96 ± 2 | 326 ± 2 |
| CC[C@]1(C)CCCC[C@H]1C=O | -58 ± 2 | 385 ± 2 |